Computed activation energies (gas phase, no zero-point energy; closed-shell steps only; machine-learned potential, ±2 kcal/mol)

reaction, barrier (kcal/mol)
NCc1cccc(CCl)c1>>ClCC1=CC2(CC=C1)CN2,86.3